COC(=O)CN=C=O with 6 partners: lowest calculated barriers found (gas phase, no zero-point energy; relative to separate molecules; ±3 kJ/mol)

barrier and reaction energy in kJ/mol
diazomethane → COC(=O)C/N=C(\[O-])C[N+]#N   68   53
hydrogen fluoride → COC(=O)CNC(=O)F   135   -76
acetic acid → COC(O)(CN=C=O)OC(C)=O   58   18
hydroxyborane → COC(=O)CN(BO)C=O   57   -195
hydrogen cyanide → COC(=O)/C=N\C(=O)C=N   188   36
methanethiol → COC(=O)CNC(=O)SC   134   -94